Lowest calculated barriers found (gas phase, electronic energies; products apart, ions in contact; from a machine-learned potential)

From CN(C)O/C(P)=C/N

| product | reaction energy (kcal/mol) | barrier (kcal/mol) |
|---|---|---|
| C=NC.NCC(=O)P | -24 ± 1 | 24 ± 1 |
| C[NH+](C)[O-].NC=C=P | 42 ± 1 | 37 ± 1 |
| CN(C)[O-].[NH2+]=CC#[PH2] | 60 ± 2 | 66 ± 2 |